Calculated reactions, lowest barriers found (electronic energies, gas phase; products apart; closed-shell steps only; ±0.5 kcal/mol)

reaction, barrier, reaction energy (kcal/mol)
C[C@]1(S)CC[C@H]1Br >> Br.CC1(S)C=CC1  58.3  +26.3